Computed reactions, easiest found (gas phase, electronic energies; reactants and products apart; closed-shell steps only)

CCCC(=S)C(CC)CC

| product | reaction energy (eV) | barrier (eV) |
|---|---|---|
| C=C.CC/C=C(\S)CCC | +1.23 ± 0.03 | 2.22 ± 0.03 |
| C=C.C=C(S)C(CC)CC | +1.32 ± 0.03 | 2.36 ± 0.03 |
| C=CCC(S)C(CC)CC | +0.39 ± 0.03 | 2.56 ± 0.03 |
| CCCC(S)=C(CC)CC | +0.10 ± 0.03 | 2.65 ± 0.03 |

---

C=NC=C=C(C)C

| product | reaction energy (eV) | barrier (eV) |
|---|---|---|
| CC(C)=C1C=NC1 | -0.41 ± 0.02 | 1.37 ± 0.02 |
| C#CC(C)C.C#N | +0.22 ± 0.02 | 2.08 ± 0.02 |
| C/N=C\C1=C(C)C1 | +0.69 ± 0.02 | 2.52 ± 0.03 |
| C=N/C=C\C(=C)C | -0.61 ± 0.02 | 2.92 ± 0.02 |
| CC#C/C=N\CC | -0.12 ± 0.02 | 3.13 ± 0.02 |

---

C[C@@H](Cl)OC[C@](C)(Br)CO

| product | reaction energy (eV) | barrier (eV) |
|---|---|---|
| C=COCC(C)(Br)CO.Cl | +0.97 ± 0.03 | 2.12 ± 0.03 |
| Br.C=C(CO)COC(C)Cl | +1.15 ± 0.03 | 2.20 ± 0.03 |
| Br.C/C(=C\OC(C)Cl)CO | +1.02 ± 0.03 | 2.22 ± 0.03 |
| Br.C/C(=C\O)COC(C)Cl | +0.84 ± 0.03 | 2.41 ± 0.03 |
| C=CCl.CC(Br)(CO)CO | +1.02 ± 0.03 | 3.36 ± 0.03 |
| CC(Br)(CO)CCl.CC=O | +0.46 ± 0.03 | 3.42 ± 0.03 |
| C=O.C[C@H](Br)CO[C@@H](C)Cl | +0.99 ± 0.03 | 4.42 ± 0.03 |

---

CC1=C(C)C(CC(C)C)C1

| product | reaction energy (eV) | barrier (eV) |
|---|---|---|
| C=C(C)/C(C)=C\CC(C)C | -0.18 ± 0.02 | 1.82 ± 0.02 |

---

SP1C=CCC1.[BH2-]1C2CC[NH+]12

| product | reaction energy (eV) | barrier (eV) |
|---|---|---|
| SP1CCC([N+]23[BH2-]C2CC3)C1 | -0.91 ± 0.03 | 2.78 ± 0.04 |

---

NSNOC(Br)N1CN1

| product | reaction energy (eV) | barrier (eV) |
|---|---|---|
| N.S=NOC(Br)N1CN1 | +0.66 ± 0.03 | 1.91 ± 0.03 |
| N=S.NOC(Br)N1CN1 | +1.58 ± 0.09 | 2.44 ± 0.03 |